Loss of hydrogen cyanide, calculated reaction energy (gas phase, no zero-point energy; products apart; closed-shell steps only; ±0.6 kcal/mol)

(reaction energy; kcal/mol)
CO/N=C(\Cl)CC=N>>C#N.C=C(Cl)NOC  22.8
C=NC1(O)SC=C1N(C)N>>C#N.CN(N)C1=C(O)SC1  2.3
C=NC(P)/C(F)=C\O>>C#N.OC/C(F)=C/P  3.0
CC/C(F)=C1\CN=CO1>>C#N.CCC1(F)CC1=O  39.4
CCC1(C=N)CN1>>C#N.CCC1CN1  13.0